Computed reactions and barriers (electronic energies, gas phase; reactants and products apart; closed-shell steps only)

N[C:3]1([O:2][NH2:1])C=[CH:4]CC1>>N[C:3]1=C[CH2:4]CC1.[NH:1]=[O:2]
broken N1–H5, O2–C3; formed C4–H5
ΔE 1.12 ± 0.02 eV; activation energy 1.79 ± 0.02 eV

N[O:1][C:2]1([NH2:3])C=CCC1>>C1=C[C:2](=[NH:3])CC1.N[OH:1]
broken O1–C2, N3–H4; formed O1–H4
ΔE 0.45 ± 0.02 eV; activation energy 1.91 ± 0.03 eV

N[O:1][C:2]1(N)C=C[CH2:3]C1>>N[C:2]1=CC=[CH:3]C1.N[OH:1]
broken O1–C2, C3–H4; formed O1–H4
ΔE 0.61 ± 0.02 eV; activation energy 2.13 ± 0.02 eV

NO[C:1]1([NH2:2])C=C[CH2:3]C1>>NO[C:1]1=CC=[CH:3]C1.[NH3:2]
broken C1–N2, C3–H4; formed N2–H4
ΔE 0.66 ± 0.02 eV; activation energy 2.44 ± 0.02 eV

* * *

C1CC1[CH:1]([Cl:2])[Cl:3]>>C1CC1[CH-:1][Cl+:2][Cl:3]
broken C1–Cl3; formed Cl2–Cl3
ΔE 2.44 ± 0.02 eV; activation energy 2.64 ± 0.02 eV

Cl[CH:1]([Cl:2])[CH:3]1C[CH2:4]1>>Cl/[CH:1]=[CH:3]\C[CH2:4][Cl:2]
broken C1–Cl2, C3–C4; formed Cl2–C4
ΔE -0.34 ± 0.02 eV; activation energy 2.68 ± 0.02 eV

Cl[CH:1]([Cl:2])[CH:3]1CC1>>Cl[CH:1]=[C:3]1CC1.[ClH:2]
broken C1–Cl2, C3–H4; formed Cl2–H4
ΔE 1.18 ± 0.02 eV; activation energy 2.71 ± 0.02 eV

Cl[CH:1]([Cl:2])[CH:3]1C[CH2:4]1>>Cl[C@@H:1]1[C@H:3]([Cl:2])C[CH2:4]1
broken C1–Cl2, C3–C4; formed C1–C4, Cl2–C3
ΔE -0.19 ± 0.02 eV; activation energy 2.74 ± 0.02 eV

* * *

CCC(N=[CH2:1])=[O:2].C[CH2:3]Br>>CC/C(=N/[CH2:1][CH:3](C)Br)[OH:2]
broken C3–H4; formed C1–C3, O2–H4
ΔE -0.87 ± 0.03 eV; activation energy 1.85 ± 0.03 eV

BrC[CH3:3].CCC(N=[CH2:1])=[O:2]>>CC/C(=N/[CH2:1][CH2:3]CBr)[OH:2]
broken C3–H4; formed C1–C3, O2–H4
ΔE -0.74 ± 0.03 eV; activation energy 1.85 ± 0.03 eV

* * *

SN/[C:2](=N/OC[NH2:1])[Br:3]>>SN[C:2]1=NOC[NH:1]1.[BrH:3]
broken N1–H4, C2–Br3; formed N1–C2, Br3–H4
ΔE 0.21 ± 0.02 eV; activation energy 1.29 ± 0.03 eV

NCO/N=[C:1](\[Br:2])[NH:3]S>>NCON=[C:1]=[N:3]S.[BrH:2]
broken C1–Br2, N3–H4; formed Br2–H4
ΔE 1.22 ± 0.03 eV; activation energy 1.90 ± 0.02 eV

NCO/[N:1]=C(\Br)[NH:2]S>>NCO[NH:1]/C(Br)=[N:2]/S
broken N2–H3; formed N1–H3
ΔE 0.10 ± 0.02 eV; activation energy 2.27 ± 0.02 eV

SN/[C:4](Br)=N/[O:3][CH2:2][NH2:1]>>SN[CH:4](Br)N=[O:3].[NH:1]=[CH2:2]
broken N1–H5, C2–O3; formed C4–H5
ΔE 1.61 ± 0.02 eV; activation energy 2.55 ± 0.02 eV

* * *

N[C:3]1=C([SH:4])C1.ONPC[CH:2]=[CH2:1]>>N[C@:3]1([C@@H:2](CPNO)[CH3:1])CC1=[S:4]
broken S4–H5; formed C1–H5, C2–C3
ΔE -1.56 ± 0.03 eV; activation energy 1.18 ± 0.03 eV

N[C:3]1=C([SH:4])C1.ONPC[CH:2]=[CH2:1]>>N[C:3]1([CH2:1][CH2:2]CPNO)CC1=[S:4]
broken S4–H5; formed C1–C3, C2–H5
ΔE -1.37 ± 0.03 eV; activation energy 1.24 ± 0.03 eV

* * *

CN=[C:1]=C(C)[C:2]1(C)C[CH2:3]1>>C/N=[C:1]1\C(C)=[C:2](C)C[CH2:3]1
broken C2–C3; formed C1–C3
ΔE -1.54 ± 0.03 eV; activation energy 2.33 ± 0.03 eV

CN=[C:1]=C(C)[C:2]1(C)[CH2:3][CH2:4]1>>C/N=[CH:1]\C(C)=[C:2](\C)[CH:3]=[CH2:4]
broken C2–C4, C3–H5; formed C1–H5
ΔE -0.52 ± 0.03 eV; activation energy 2.33 ± 0.09 eV

C[N:1]=C=[C:2](C)[C:3]1(C)C[CH2:4]1>>C[C:3]1=[CH:4]C1.C[NH:1]C#[C:2]C
broken C2–C3, C4–H5; formed N1–H5
ΔE 2.71 ± 0.03 eV; activation energy 3.45 ± 0.03 eV

* * *

OCC(F)[CH:2]=[O:1].SN1C[NH:3]CO1>>OC[C@@H](F)[C@@H:2]([OH:1])[N:3]1CON(S)C1
broken N3–H4; formed O1–H4, C2–N3
ΔE -0.57 ± 0.04 eV; activation energy 1.39 ± 0.04 eV

* * *

C[NH2+:1]C([BH2-]S[C:3]1=N[CH:2]1N)=C=S>>C[NH:1]C([BH2-]S/[CH:3]=N\[CH:2]=[NH2+])=C=S
broken N1–H4, C2–C3; formed C3–H4
ΔE -1.09 ± 0.03 eV; activation energy 1.90 ± 0.03 eV

* * *

[BH3-]O[N+](/[CH:1]=C/c1ccc(C(F)(F)F)cc1)=[O:2]>>[BH3-]O[N+](=[C:1]=Cc1ccc(C(F)(F)F)cc1)[OH:2]
broken C1–H3; formed O2–H3
ΔE 1.25 ± 0.05 eV; activation energy 2.97 ± 0.05 eV

* * *

OC[SiH:3](O)[CH3:2].OOCCC[OH:1]>>OC[SiH:3](O)[O:1]CCCOO.[CH4:2]
broken O1–H4, C2–Si3; formed O1–Si3, H4–C2
ΔE -1.21 ± 0.03 eV; activation energy 1.79 ± 0.03 eV

C[SiH:3](O)CO.OOCC[CH2:2][OH:1]>>C[Si:3](O)(CO)[OH:1].OOCC[CH3:2]
broken O1–C2, Si3–H4; formed O1–Si3, C2–H4
ΔE -2.15 ± 0.03 eV; activation energy 3.19 ± 0.03 eV

* * *

C/C(=C\[CH3:1])[C:2]1([Cl:3])CCS1>>C/C(C=[CH2:1])=[C:2]1\CCS1.[ClH:3]
broken C1–H4, C2–Cl3; formed Cl3–H4
ΔE 0.56 ± 0.03 eV; activation energy 1.63 ± 0.03 eV

C/C(=[CH:1]\C)[C:2]1(Cl)CC[S:3]1>>CC1=[C:2](Cl)CC[S:3][CH:1]1C
broken C2–S3; formed C1–S3
ΔE -0.76 ± 0.03 eV; activation energy 2.14 ± 0.09 eV

C/C(=C\[CH3:1])[C:2]1(Cl)CC[S:3]1>>C/C(C=[CH2:1])=[C:2](\Cl)CC[SH:3]
broken C1–H4, C2–S3; formed S3–H4
ΔE 0.03 ± 0.03 eV; activation energy 2.45 ± 0.09 eV

C/C=C(\C)[C:1]1(Cl)[CH2:2][CH2:3][S:4]1>>C/C=C(\C)[C:1](Cl)=[S:4].[CH2:2]=[CH2:3]
broken C1–C2, C3–S4
ΔE 0.95 ± 0.03 eV; activation energy 2.74 ± 0.09 eV

* * *

C=C1[PH:1]C[N:2]1CCF>>C=C1[P-:1]C[NH+:2]1CCF
broken P1–H3; formed N2–H3
ΔE 1.38 ± 0.02 eV; activation energy 2.35 ± 0.02 eV

C=[C:1]1[PH:2][CH2:3][N:4]1CCF>>C=[C:1]=[N:4]CCF.[PH:2]=[CH2:3]
broken C1–P2, C3–N4
ΔE 1.28 ± 0.02 eV; activation energy 2.53 ± 0.09 eV

FCCN1C[PH:2]C1=[CH2:1]>>FCCN1C[P:2]=C1[CH3:1]
broken P2–H3; formed C1–H3
ΔE -0.29 ± 0.02 eV; activation energy 2.59 ± 0.03 eV

F[CH2:4][CH2:3][N:2]1CPC1=[CH2:1]>>C1PC([CH3:1])=[N:2]1.F[CH:4]=[CH2:3]
broken N2–C3, C4–H5; formed C1–H5
ΔE 0.68 ± 0.02 eV; activation energy 2.60 ± 0.03 eV